[1,3] hydrogen shift, calculated barrier and reaction energy (gas phase, electronic energies; closed-shell steps only; ±0.6 kcal/mol)

barrier, reaction energy in kcal/mol
CC1=NCNC=C1>>C=C1C=CNCN1  64.8  7.1
COCN/C=[NH+]\C(C)=O>>COC/[NH+]=C/N=C(\C)O  46.8  7.5
CC#CC(=C=C(C)OC)C=S>>C=C(/C=C(/C#CC)C=S)OC  62.1  -13.4
CN(C)C#CC(N)=O>>CN(C)C#CC(=N)O  48.1  11.1
C=C(S)C(C)(N)O>>CC(=S)C(C)(N)O  57.0  -5.3
C=C(OC)[SiH2]C(=O)S>>C=C(OC)/[SiH]=C(/O)S  59.3  32.5